[1,2] hydrogen shift: 6 computed examples (electronic energies, gas phase; closed-shell steps only; from a machine-learned potential, ±0.02 eV)

barrier, reaction energy in eV
COC1=C(C)[C]S[SiH2]1 → COC1[SiH]=[S+][C-]=C1C: 1.64, 0.80
OCC1N=NCO1 → OCC1[N-][NH+]=CO1: 2.64, 1.00
C#CP(/C=C\F)CF → C#CP(#CCF)CF: 2.95, 2.24
NC(F)(Cl)N1CN1 → NC(F)(Cl)N1[CH-][NH2+]1: 3.03, 2.36
C1=NOC12CP2 → [C]1NOC12CP2: 3.16, 1.65
COC1(C)COCCC1=O → COC1(C)C[OH+][CH-]CC1=O: 4.13, 3.47